Lowest calculated barriers found (gas phase, electronic energies; relative to separate molecules; products apart, ions in contact; machine-learned potential)

Reactant: Br/C=C\C1=CC1.N=C1OCNO1
Product: Br.C1=C(/C=C\N=C2/OCNO2)C1
Barrier: 31 ± 1 kcal/mol
Reaction energy: -3 ± 1 kcal/mol

Reactant: Br/C=C\C1=CC1.N=C1OCNO1
Product: BrCC=C1CC1.N=c1ocno1
Barrier: 39 ± 2 kcal/mol
Reaction energy: -31 ± 1 kcal/mol

Reactant: Br/C=C\C1=CC1.N=C1OCNO1
Product: BrCCC1=CC1.N=c1ocno1
Barrier: 45 ± 1 kcal/mol
Reaction energy: -17 ± 1 kcal/mol

Reactant: NC(=O)CO.[CH2-][S+](C)C
Product: C[S+](C)C.N/C([O-])=C/O
Barrier: 20 ± 1 kcal/mol
Reaction energy: +10 ± 1 kcal/mol

Reactant: C/C=C\C(S)=C=NC
Product: C/N=C1\C(S)=CC1C
Barrier: 36 ± 1 kcal/mol
Reaction energy: -3 ± 1 kcal/mol

Reactant: C/C=C\C(S)=C=NC
Product: CC/C=C1\S\C1=N/C
Barrier: 41 ± 1 kcal/mol
Reaction energy: -1 ± 1 kcal/mol

Reactant: C/C=C\C(S)=C=NC
Product: C/C=C\C1S/C1=N\C
Barrier: 46 ± 1 kcal/mol
Reaction energy: -6 ± 1 kcal/mol

Reactant: C/C=C\C(S)=C=NC
Product: C/C=C\C(C)(S)C#N
Barrier: 47 ± 2 kcal/mol
Reaction energy: -26 ± 1 kcal/mol

Reactant: C/C=C\C(S)=C=NC
Product: C/C=C\C(=S)/C=N/C
Barrier: 50 ± 2 kcal/mol
Reaction energy: -12 ± 1 kcal/mol

Reactant: C/C=C\C(S)=C=NC
Product: C=N[C]/C(S)=C\CC
Barrier: 58 ± 1 kcal/mol
Reaction energy: +19 ± 1 kcal/mol

Reactant: C/C=C\C(S)=C=NC
Product: CC/C=C1/S/C1=N\C
Barrier: 61 ± 1 kcal/mol
Reaction energy: 0 ± 1 kcal/mol

Reactant: C=C=C(CP)C(C)=S
Product: C=CC1(C(C)=S)CP1
Barrier: 35 ± 2 kcal/mol
Reaction energy: -12 ± 1 kcal/mol

Reactant: CC(F)SC#N.O=C1CNC1F
Product: C[C@@H](F)SC(=N)N1CC(=O)[C@@H]1F
Barrier: 49 ± 1 kcal/mol
Reaction energy: -16 ± 1 kcal/mol

Reactant: CC(F)SC#N.O=C1CNC1F
Product: C[C@@H](F)SC(=N)N1CC(=O)[C@H]1F
Barrier: 54 ± 1 kcal/mol
Reaction energy: -18 ± 1 kcal/mol

Reactant: C/C(Cl)=N/[C@@H]1CC[C@@H](O)N=N1
Product: C/C(Cl)=N/C(CCC=O)N=N
Barrier: 43 ± 1 kcal/mol
Reaction energy: +7 ± 1 kcal/mol

Reactant: C/C(Cl)=N/[C@@H]1CC[C@@H](O)N=N1
Product: C/C(Cl)=N/C1=NN=CCC1.O
Barrier: 55 ± 1 kcal/mol
Reaction energy: +2 ± 1 kcal/mol

Reactant: C/C(Cl)=N/[C@@H]1CC[C@@H](O)N=N1
Product: CCC(/N=N\C=O)/N=C(/C)Cl
Barrier: 96 ± 1 kcal/mol
Reaction energy: +10 ± 1 kcal/mol

Reactant: CC(C)(S)OC#N
Product: CC(C)=S.N=C=O
Barrier: 22 ± 1 kcal/mol
Reaction energy: -9 ± 1 kcal/mol

Reactant: CC(C)(S)OC#N
Product: C=C(C)S.N=C=O
Barrier: 29 ± 1 kcal/mol
Reaction energy: -5 ± 1 kcal/mol

Reactant: CC(C)(S)OC#N
Product: CC(C)=S.N#CO
Barrier: 44 ± 1 kcal/mol
Reaction energy: +15 ± 1 kcal/mol

Reactant: C=C=C(CC)C(C)N=C
Product: C/C=N/CCC#CCC
Barrier: 32 ± 1 kcal/mol
Reaction energy: -6 ± 1 kcal/mol

Reactant: C=C=C(CC)C(C)N=C
Product: C#N.C=C/C(=C/C)CC
Barrier: 43 ± 1 kcal/mol
Reaction energy: -12 ± 1 kcal/mol

Reactant: C=C=C(CC)C(C)N=C
Product: C/C=N/C.C=C=C=CC
Barrier: 60 ± 1 kcal/mol
Reaction energy: +28 ± 1 kcal/mol

Reactant: C=C=C(CC)C(C)N=C
Product: C=C1CNC(C)/C1=C/C
Barrier: 61 ± 2 kcal/mol
Reaction energy: -27 ± 1 kcal/mol

Reactant: C#C/C(O)=N\O.CC(O)C#N
Product: C#C[C@@](O)(N=O)C(=N)[C@@H](C)O
Barrier: 37 ± 1 kcal/mol
Reaction energy: +9 ± 1 kcal/mol

Reactant: C#C/C(O)=N\O.CC(O)C#N
Product: CC(O)C1=NC=C=C(O)N1O
Barrier: 38 ± 1 kcal/mol
Reaction energy: -14 ± 1 kcal/mol

Reactant: C#C/C(O)=N\O.CC(O)C#N
Product: C=C(OC(C)C#N)/C(O)=N\O
Barrier: 51 ± 1 kcal/mol
Reaction energy: -32 ± 1 kcal/mol

Reactant: C#C/C(O)=N\O.CC(O)C#N
Product: CC(C#N)OC=C=C(O)NO
Barrier: 56 ± 1 kcal/mol
Reaction energy: -8 ± 1 kcal/mol

Reactant: C#C/C(O)=N\O.CC(O)C#N
Product: CC(C#N)O/C=C\C(O)=N/O
Barrier: 70 ± 2 kcal/mol
Reaction energy: -34 ± 1 kcal/mol

Reactant: COC1(C(C)=C=O)NCS1
Product: COC1=C(C)C(=O)SCN1
Barrier: 18 ± 1 kcal/mol
Reaction energy: -34 ± 1 kcal/mol

Reactant: COC1(C(C)=C=O)NCS1
Product: C=N.COC1=C(C)C(=O)S1
Barrier: 28 ± 1 kcal/mol
Reaction energy: +6 ± 1 kcal/mol

Reactant: COC1(C(C)=C=O)NCS1
Product: C=[NH+]C([S-])(OC)C(C)=C=O
Barrier: 31 ± 1 kcal/mol
Reaction energy: +18 ± 1 kcal/mol

Reactant: COC1(C(C)=C=O)NCS1
Product: C=N.COC(=S)C(C)=C=O
Barrier: 51 ± 1 kcal/mol
Reaction energy: +1 ± 1 kcal/mol

Reactant: COC1(C(C)=C=O)NCS1
Product: C/C(C=O)=C1/NCS1.C=O
Barrier: 53 ± 1 kcal/mol
Reaction energy: +3 ± 1 kcal/mol

Reactant: C=CC(=C)C(=C)CN
Product: C=C1CCNCC1=C
Barrier: 54 ± 1 kcal/mol
Reaction energy: -14 ± 1 kcal/mol

Reactant: C=CC(=C)C(=C)CN
Product: C=C1CNC(C)C1=C
Barrier: 59 ± 1 kcal/mol
Reaction energy: -13 ± 1 kcal/mol

Reactant: C=CC(=C)C(=C)CN
Product: C=C1CNC/C1=C/C
Barrier: 68 ± 1 kcal/mol
Reaction energy: -10 ± 1 kcal/mol

Reactant: C=CC(=C)C(=C)CN
Product: C=C1CNCC=C1C
Barrier: 72 ± 1 kcal/mol
Reaction energy: -19 ± 1 kcal/mol

Reactant: NCON=C=O
Product: [NH2+]=CO/N=C/[O-]
Barrier: 36 ± 1 kcal/mol
Reaction energy: +9 ± 1 kcal/mol

Reactant: NCON=C=O
Product: OC1=NOCN1
Barrier: 42 ± 1 kcal/mol
Reaction energy: -8 ± 1 kcal/mol

Reactant: NCON=C=O
Product: N#CO.NC=O
Barrier: 44 ± 1 kcal/mol
Reaction energy: -32 ± 1 kcal/mol

Reactant: NCON=C=O
Product: C=N.O=C=NO
Barrier: 52 ± 1 kcal/mol
Reaction energy: +22 ± 1 kcal/mol

Reactant: NCON=C=O
Product: O=C1NCON1
Barrier: 62 ± 1 kcal/mol
Reaction energy: -19 ± 1 kcal/mol